Isomers, calculated energies in kcal/mol (gas phase, no zero-point energy; best shapes found; ±0.5 kcal/mol)

isomer,energy
CC1(CO)C=C(N)CC1,0.0
CCC(C)(C=C=N)CO,25.1
CCC1(C)CO/C1=C/N,29.7
CCC(C)(C#CN)CO,35.5

isomer,energy
S=C1NCN2CC12,0.0
C=NCC(=S)N=C,17.2
C1N=C(C2CN2)S1,21.4
C=NC(=S)C1CN1,22.2
C/N=C1/SC12CN2,41.9